Calculated relative energies of isomers, kJ/mol (gas phase, electronic energies; best shapes found; machine-learned potential, ±2 kJ/mol)

O=C(CS)CCc1ccccc1  0
O/C(=C/Cc1ccccc1)CS  51
O=C1CC[C@H]2C=CC=C[C@@H]2SC1  85

---

CNC1(F)CCNC1  0
CCNC/C(F)=N/C  39
CCN/C=C(\F)NC  75

---

N=C1NCCC1CO  0
NC1=NCCC1CO  3
NC1=C(CO)CCN1  57
N=C=NCCCCO  91
C/C=N\C(N)=C\CO  103

---

CC1NCN(C)N1C  0
C/C=N/CN(C)NC  42
C=CNCN(C)NC  60

---

C=C(F)C1(F)C=CCC1  0
F[C@H]1C[C@@H]2C=CC[C@]12F  19
C[C@]1(F)[C@@H]2C=CC[C@@]21F  52

---

CN1CC=C2SCNC2(F)C1  0
C=NC1(F)CN(C)CC=C1S  65
C=NC1(F)CN(C)CCC1=S  65
C=NCC(F)(N=C)C(=S)CC  115
C=NC1(F)C[NH+](C)CC=C1[S-]  169

---

O=C(CS)CCl  0
OC1(CCl)CS1  28
O/C(=C/S)CCl  34
O/C(=C/Cl)CS  37
SCC1(Cl)CO1  95
SC1(CCl)CO1  99
C=C(CCl)OS  125

---

COCC(=O)COP(=O)(O)O  0
COCC1(O)COP(=O)(O)O1  6
CO/C=C(\O)COP(=O)(O)O  38
COC/C(O)=C/OP(=O)(O)O  43
CO/C=C(/O)COP(=O)(O)O  56

---

CC1NN=CCC1=O  0
CCC(=O)CC=[N+]=[N-]  70
CCC(=O)/C=C/N=N  98
C=C/N=N\C(=O)CC  111
CC[C@]12C[C@H]1N=NO2  165

---

CC1(Cl)CNCCN1  0
C[C@H]1NC[C@](C)(Cl)N1  2
ClCC1CNCCN1  38